Calculated reactions and barriers (gas phase, no zero-point energy; reactants and products apart; closed-shell steps only; machine-learned potential)

S=C1NC([CH3:1])=[CH:2]1.[SiH3]C#C[CH:3]=[S:4]>>[SiH3]C#C[C@H:3]([C@H:2]1C(=S)NC1=[CH2:1])[SH:4]
broken C1–H5; formed C2–C3, H5–S4
reaction energy -37 ± 1 kcal/mol   barrier 12 ± 1 kcal/mol

CC1=[CH:1]C(=S)[NH:2]1.[SiH3]C#C[CH:3]=[S:4]>>CC1=[N:2]C(=S)[CH:1]1[S:4][CH2:3]C#C[SiH3]
broken N2–H5; formed C1–S4, H5–C3
reaction energy -28 ± 1 kcal/mol   barrier 14 ± 1 kcal/mol

C[C:1]1=CC(=[S:2])N1.[SiH3]C#C[CH:3]=[S:4]>>C[C@@:1]12C=C(N1)[S:2][S:4][C@H:3]2C#C[SiH3]
formed C1–C3, S2–S4
reaction energy 1 ± 1 kcal/mol   barrier 16 ± 1 kcal/mol

CC1=C[C:1](=[S:2])N1.[SiH3][C:3]#CC=[S:4]>>CC1=C[C:1]2(N1)[S:2][S:4]C=C=[C:3]2[SiH3]
formed C1–C3, S2–S4
reaction energy -18 ± 1 kcal/mol   barrier 20 ± 1 kcal/mol

C[C:1]1=CC(=[S:2])N1.[SiH3][C:3]#[C:4]C=S>>C[C:1]12C=C(N1)[S:2][C:3]([SiH3])=[C:4]2C=S
formed C1–C4, S2–C3
reaction energy -6 ± 1 kcal/mol   barrier 23 ± 1 kcal/mol

---

C([NH2:1])[P:2]12=N[C:4]1=[CH:3]C2>>C1[NH2+:1][CH:3]2C[P:2]1N=[C-:4]2
broken P2–C4; formed N1–C3
reaction energy 2 ± 1 kcal/mol   barrier 20 ± 2 kcal/mol

NC[P:1]12=NC1=C[CH2:2]2>>NC[P:1]1=NC=1C=[CH2:2]
broken P1–C2
reaction energy -29 ± 1 kcal/mol   barrier 21 ± 1 kcal/mol

C1=[C:4]2N=[P:3]2([CH2:2][NH2:1])C1>>C1=[CH:4]N=[P:3]C1.[NH:1]=[CH2:2]
broken N1–H5, C2–P3, P3–C4; formed C4–H5
reaction energy -31 ± 1 kcal/mol   barrier 37 ± 2 kcal/mol

---

NO[CH:1]([SiH3])/C(Br)=N\[C:2](F)(F)[Cl:3]>>NO/[C:1]([SiH3])=C(/Br)N=[C:2](F)F.[ClH:3]
broken C1–H4, C2–Cl3; formed Cl3–H4
reaction energy 12 ± 1 kcal/mol   barrier 45 ± 1 kcal/mol

---

CCC(=N)[C@H](C)S[C@H:1]([SiH3:2])[CH2:3][F:4]>>CCC(=N)C(C)S[CH:1]=[CH2:3].[SiH3:2][F:4]
broken C1–Si2, C3–F4; formed Si2–F4
reaction energy -18 ± 1 kcal/mol   barrier 37 ± 1 kcal/mol

CCC(=[NH:1])[C@H:2](C)S[C@H]([SiH3])CF>>CC/C([NH2:1])=[C:2](/C)SC([SiH3])CF
broken C2–H3; formed N1–H3
reaction energy 1 ± 1 kcal/mol   barrier 63 ± 1 kcal/mol

CCC(=[NH:1])[C@@H:2](S[C@@H](CF)[SiH3:4])[CH3:3]>>CCC1=[CH:2]SC(CF)[SiH2:4][NH:1]1.[CH4:3]
broken C2–C3, Si4–H5; formed N1–Si4, C3–H5
reaction energy -19 ± 1 kcal/mol   barrier 102 ± 1 kcal/mol